Isomers by computed energy, kJ/mol (gas phase, electronic energies; best shapes found)

CC(CCC(=O)S)OC(=O)Cl  0
CC(CCC(O)=S)OC(=O)Cl  11 ± 3
CC(O)CCC(=O)SC(=O)Cl  41 ± 3
C[C@H]1CCC(=O)S[C@](O)(Cl)O1  63 ± 3
C[C@H]1CCC(=O)[C@](O)(SCl)O1  74 ± 3

C=CC1=CCC1=C  0
C=C=C=C(C)C=C  42 ± 1
C=C=C1[C@H]2C[C@@]12C  159 ± 1

C=NPCC/N=C/C  0
C/C=N\CC/P=N/C  5 ± 2
C=NPCC/N=C\C  11 ± 2
CCN1CC=PN1C  41 ± 2
C=CN1CCPN1C  50 ± 2
C=C[NH+]1CC[P-]N1C  240 ± 3

C=C(F)C(=C)C(C)F  0
CC(F)C1=C(F)CC1  33 ± 2
CC=C=C(F)CCF  78 ± 2

C=N/C=C(\N)C(C)C  0
C=N/C=C(\N)CCC  2 ± 2
C=CC/C(N)=C/NC  46 ± 2
C/N=C/[C@]1(N)C[C@@H]1C  52 ± 2
CCCC(N)=C=NC  79 ± 2
C/N=C/[C@]1([NH3+])[CH-][C@@H]1C  313 ± 2

O=C(Cl)C1(O)CCOO1  0
O=C(Cl)C(=O)CCOO  37 ± 3
O[C@]1(Cl)O[C@@]12CCOO2  109 ± 3